[R]C1=CC(=O)OC1=O with hydroxylamine: calculated barriers for 5 substituents R (gas phase, electronic energies; relative to separate molecules; lowest routes found; from a machine-learned potential, ±4 kJ/mol)

R = phenoxy: NO.O=C1C=C(Oc2ccccc2)C(=O)O1 → O=C(/C=C(/Oc1ccccc1)C(=O)O)NO

barrier, reaction energy (kJ/mol)
- 4-chlorophenyl  97  -41
- phenoxy  103  -40
- propargyl  102  -47
- fluoro  75  -64
- bromo  84  -46